Loss of hydrogen bromide, calculated barrier and reaction energy (gas phase, electronic energies; products apart; closed-shell steps only; ±0.6 kcal/mol)

(barrier, reaction energy; kcal/mol)
C/N=C/NCC(C)Br → Br.C=CCN/C=N/C: 56.6, 26.1
C=C1CC=C1C(C)Br → Br.C=CC1=CCC1=C: 49.9, 20.1
CO[C@H]1CS[C@@]1(C)Br → Br.C=C1SCC1OC: 41.4, 22.4
C[C@H]1[C@@H]([C@@H](C)Br)C[C@@H]1C → Br.C/C=C1\C[C@H](C)[C@H]1C: 51.7, 21.9
C/C(Br)=C(\O)C(C)(C)Cl → Br.C=C=C(O)C(C)(C)Cl: 70.5, 30.8
CCC(Br)C=N → Br.C/C=C\C=N: 57.0, 18.4